Easiest reactions found, calculated (gas phase, no zero-point energy; products apart)

Start: C=C(C)/C(N)=C\CN

| product | barrier (kcal/mol) | reaction energy (kcal/mol) |
|---|---|---|
| CC(C)=C(N)/C=C\N | 38 ± 1 | -9 ± 1 |
| CC1=C(N)C(CN)C1 | 43 ± 1 | 3 ± 1 |
| CC1(C)NCC=C1N | 51 ± 1 | -14 ± 1 |
| C=C(C)C(=N)CCN | 60 ± 1 | -5 ± 1 |
| C=CC(=N)C(=C)C.N | 62 ± 1 | 9 ± 1 |

---

Start: BrC#CC1NCO1

| product | barrier (kcal/mol) | reaction energy (kcal/mol) |
|---|---|---|
| C=O.N=CC#CBr | 37 ± 1 | 0 ± 1 |
| C=N.O=CC#CBr | 40 ± 1 | 1 ± 1 |
| O=CNC=C=CBr | 51 ± 1 | -47 ± 1 |
| BrC1=C=CNCO1 | 58 ± 1 | -8 ± 1 |

---

Start: CC/C(O)=C(\F)PC

| product | barrier (kcal/mol) | reaction energy (kcal/mol) |
|---|---|---|
| CCC(=O)/C(F)=P/C.[H][H] | 53 ± 1 | 26 ± 1 |
| CCC(=O)C(F)PC | 60 ± 1 | -7 ± 1 |
| C.CCC(=O)C(F)=P | 60 ± 1 | 14 ± 1 |
| CCC(O)/C(F)=P\C | 83 ± 1 | 7 ± 1 |
| CC=C=C(F)PC.O | 91 ± 1 | 31 ± 1 |

---

Start: C#C[C@]12CC(O)=C[C@@]1(C)N2C

| product | barrier (kcal/mol) | reaction energy (kcal/mol) |
|---|---|---|
| C=C=C1CC(O)=CC1(C)N=C | 35 ± 1 | -15 ± 1 |
| C#C[C@]1(N=C)C[C@H](O)C=C1C | 40 ± 1 | -9 ± 1 |
| C#CC(=N\C)/C(C)=C\C(=C)O | 46 ± 2 | -4 ± 1 |
| C#CC1=CC(O)=CC1(C)NC | 60 ± 1 | -11 ± 1 |
| C#CC12CC(O)=[C-]C1(C)[NH+]2C | 79 ± 1 | 57 ± 1 |